Lowest calculated barriers found (electronic energies, gas phase; relative to separate molecules; products apart, ions in contact)

**O=C1C=CC([O-])(O)C(Br)=C1**

| product | barrier (kcal/mol) | reaction energy (kcal/mol) | kind |
|---|---|---|---|
| O=C1C(Br)=CC([O-])=CC1O | 15.8 ± 0.7 | +0.9 ± 0.7 | [1,2] shift of a group |
| O=C1C=CC(=O)C(O)=C1.[Br-] | 16.5 ± 0.7 | -37.8 ± 0.8 | loss of bromide |
| O=C1C=CC([O-])(O)C=C1Br | 26.3 ± 0.7 | +1.4 ± 0.7 |  |
| O.O=C1C=C=C([O-])C(Br)=C1 | 32.8 ± 0.8 | +19.6 ± 0.7 | loss of water |

**CC(=S)SSN.CSCC(=S)S**

| product | barrier (kcal/mol) | reaction energy (kcal/mol) | kind |
|---|---|---|---|
| CSCC(=S)SC(C)(S)SSN | 15.2 ± 0.8 | -11.9 ± 0.8 | addition |
| CSCC([S-])(S)[NH2+]SSC(C)=S | 20.3 ± 0.8 | +10.3 ± 0.8 | addition |

**C/C=C/CC(=N)CC**

| product | barrier (kcal/mol) | reaction energy (kcal/mol) | kind |
|---|---|---|---|
| C=CCC.CCC#N | 44.6 ± 0.6 | +7.6 ± 0.6 |  |
| C=C[C@H]1C[C@]1(N)CC | 60.6 ± 0.6 | +13.7 ± 0.6 |  |
| C/C=C1/CCC(C)N1 | 66.5 ± 2.1 | -9.8 ± 0.6 |  |
| C/C=C/C/C(N)=C\C | 67.2 ± 0.6 | +3.5 ± 0.6 | [1,3] hydrogen shift |
| CCC1=NC(C)CC1 | 84.6 ± 0.6 | -17.1 ± 0.6 |  |
| CCC1=NC(CC)C1 | 89.1 ± 0.6 | +6.4 ± 0.6 |  |
| C/C=C/C.CCC#N | 94.5 ± 0.6 | +5.1 ± 0.6 |  |
| C/C=C/CC#N.CC | 101.3 ± 0.6 | +5.8 ± 0.6 | loss of ethane |

**NSC1=C=NC[C@H]2C[C@@H]12**

| product | barrier (kcal/mol) | reaction energy (kcal/mol) | kind |
|---|---|---|---|
| C=CC/C=C(/C#N)SN | 19.2 ± 0.7 | -43.9 ± 0.6 |  |
| C1#C[C@@H]2C[C@@H]2C[N-]1.[NH2+]=S | 67.3 ± 2.1 | +64.7 ± 2.1 | dissociation |

**CNCC(=N)O**

| product | barrier (kcal/mol) | reaction energy (kcal/mol) | kind |
|---|---|---|---|
| CNCC(N)=O | 35.5 ± 0.4 | -12.2 ± 0.4 | [1,3] hydrogen shift |
| CNCC#N.O | 66.0 ± 0.4 | +10.9 ± 0.4 | loss of water |
| C=C(N)O.C=N | 68.7 ± 0.5 | +28.0 ± 0.4 |  |
| CNC.N=C=O | 82.7 ± 0.4 | +7.1 ± 0.4 | loss of dimethylamine |
| CNC=C=N.O | 87.1 ± 0.4 | +39.4 ± 0.4 | loss of water |
| CN/C=C(/N)O | 87.9 ± 0.4 | +9.2 ± 0.4 | [1,3] hydrogen shift |
| NC1(O)CNC1 | 102.4 ± 0.4 | +17.5 ± 0.4 |  |